Addition, calculated barrier and reaction energy (gas phase, no zero-point energy; relative to separate molecules; closed-shell steps only)

(barrier, reaction energy; kJ/mol)
CC1C2=C1N2.N#C/N=C/C=S | C[C@@H]1C2=N[C@@]21[C@H](C=S)NC#N | 14 ± 3 | -293 ± 4
NC(=S)/N=C/P.OC1=C(Cl)N(O)O1 | N/C(S)=N/C(P)OC1=C(Cl)N(O)O1 | 31 ± 4 | -20 ± 4
C/C=C(/C)N=S.CS/C(N)=C\S | CC/C(C)=N\S/C(S)=C(\N)SC | 73 ± 9 | -169 ± 9
C=C(CC)N=O.NC#CNCS | CC/C(CSCNC#CN)=N/O | 80 ± 4 | -152 ± 4
C=C(CC)N=O.NC#CNCS | CC/C(CNC#CNCS)=N/O | 88 ± 4 | -133 ± 4
C=C(S)C1=NC1.C=C1OCC1F | C[C@@]1(CC(=S)C2=NC2)OC[C@H]1F | 99 ± 4 | -112 ± 4
C=NSN.S=C(Br)C1CP1 | NSNCS/C(Br)=C1/CP1 | 107 ± 3 | -34 ± 3
CC(=S)C(N)=S.NC=C=C=C=S | CC(=S)C(=N)SC(N)C=C=C=S | 114 ± 9 | -61 ± 4
C=CN(S)C=C.OC1=C(S)C1 | C=CN(S)[C@@H](C)[C@]1(O)C=C1S | 124 ± 3 | -132 ± 3
C=C(C)SNS.CC#Cn1os[nH]c(=O)o1 | C=C=C(CC(C)SNS)n1os[nH]c(=O)o1 | 129 ± 5 | -124 ± 5
C/C=C1\NS1.COC1=NC1F | C=C[C@@]1([C@]2(OC)N[C@H]2F)NS1 | 137 ± 3 | -135 ± 3
C=CC(S)NN.O=NPC=S | C=CC(NN)SSCPN=O | 138 ± 9 | -124 ± 9
O=Cn1ncnc1F.S=C/C=C/C=S | O=C(C(C=S)/C=C\S)n1ncnc1F | 140 ± 4 | -79 ± 4
C=C=C/C=C/N.CCC1C=NO1 | C#C[C@@H](/C=C/N)[C@H]1NO[C@@H]1CC | 146 ± 4 | -40 ± 4
C/C=N/C1=CC1.O=CC1C=C1S | C/C=N/C1(OCC2C=C2S)C=C1 | 151 ± 4 | -28 ± 4
C=C=C1CP1.N=c1oocc1Cl | C#C[C@@]1([C@]2(Cl)COOC2=N)CP1 | 156 ± 4 | -113 ± 4
FC1SC1=C=S.N[C@@H]1N[C@H]1SS | F[C@H]1S/C1=C/SN[C@@H]1N[C@H]1SS | 177 ± 4 | -73 ± 4
C/C(Cl)=C\CF.C/C(O)=C/Br | C[C@](Cl)(/C=C/F)[C@](C)(O)CBr | 189 ± 3 | -76 ± 3
C=CCCBr.CC(O)(Cl)CO | C[C@@H](CCBr)O[C@](C)(Cl)CO | 228 ± 3 | -61 ± 3
C#CC(F)=S.CC(CS)SCl | C=C(SCC(C)SCl)C(F)=S | 235 ± 9 | -172 ± 3
C#CC(F)=S.CC(CS)SCl | FC(S)=C=CCC(CS)SCl | 269 ± 3 | -67 ± 3
CSCC(C)C.NC(=S)OC=S | CC(C)CSCC(N)(S)OC=S | 299 ± 4 | -9 ± 4
NB1C/C1=C\S.PO[C@@]12C[C@@H]1N2 | NB1C[C@H]1[C@H](S)N1[C@H]2C[C@]21OP | 323 ± 4 | -92 ± 4
CNCC1CN1.CSC1=C(Cl)C1 | CNC[C@@H]1CN1[C@@]1(Cl)C[C@@H]1SC | 340 ± 4 | -180 ± 4
C=CCNC.NCC(F)ON | CNCCC[C@@H](N)[C@@H](F)ON | 359 ± 3 | -108 ± 3